Loss of ammonia, calculated barrier and reaction energy (gas phase, electronic energies; products apart; closed-shell steps only; from a machine-learned potential, ±3 kJ/mol)

(barrier, reaction energy; kJ/mol)
CC/C(=N/O)C(C)N → C/C=C(\CC)N=O.N: 182, 104
C[C@@H](NN)N(C)[C@@H](N)O → CC(NN)N(C)C=O.N: 183, -25
CCCC(C)(N)CN=N → CC/C=C(\C)CN=N.N: 330, 68
CC(N)(F)C1=CCNC1 → C/C(F)=C1\C=CNC1.N: 345, 63
COC1(N)CCNP(N)C1 → COC1=CCNP(N)C1.N: 308, 83
CC(C)(C)C(N)O → CC(C)(C)C=O.N: 170, 39
COP([C@@H](C)N)[C@@H](C)O → C=CP(OC)C(C)O.N: 309, 71
C[C@@]1(F)CC[C@@H](SN)O1 → CC1(F)CCC(=S)O1.N: 252, -10
COC(C)(N)C(Cl)(Cl)CC=O → C=C(OC)C(Cl)(Cl)CC=O.N: 300, 75
N[C@@H](O)[C@]1(Cl)CNSC1 → N.O=CC1(Cl)CNSC1: 178, 64
NC/C=C(N)\C=C\O → C=CC(N)=C=CO.N: 241, 117
C=C[C@@]1(C[C@](C)(N)O)CCN1 → C=CC1(CC(C)=O)CCN1.N: 153, 23